Isomers by computed energy, kJ/mol (electronic energies, gas phase; best shapes found; from a machine-learned potential, ±3 kJ/mol)

isomer,energy
CC(N)(N)C(N)=O,0
CC(N)(N)C(=N)O,58
C[C@]1(N)N[C@]1([NH3+])[O-],242

isomer,energy
C=C(/N=C\N)C(=N)C#N,0
N#CC1=C(/N=C\N)CN1,68
N#CC1NC/C1=N/C=N,98
CNC(=C=NC=N)C#N,126